Lowest calculated barriers found (electronic energies, gas phase; products apart)

# CC/C(Cl)=C/C1=[O+][BH2-]1
→ CC/C(Cl)=C/C1BO1: barrier 39.6 ± 0.6 kcal/mol, ΔE -19.9 ± 0.6 kcal/mol
→ [BH3-]/C(C#[O+])=C(/Cl)CC: barrier 48.8 ± 0.6 kcal/mol, ΔE 13.7 ± 0.6 kcal/mol
→ B/C(O)=C/C1(Cl)CC1: barrier 59.6 ± 0.6 kcal/mol, ΔE 8.5 ± 0.6 kcal/mol
→ BC(=O)C=C=CC.Cl: barrier 77.5 ± 0.6 kcal/mol, ΔE 26.5 ± 0.6 kcal/mol

# C=C1C[BH-]2[OH+]C2C1/C=C/C
→ C[C@H]1CC2=CB[C@H](O)[C@H]2C1: barrier 54.7 ± 0.7 kcal/mol, ΔE -19.8 ± 0.7 kcal/mol

# C=C(C)C(C)SSNC
→ C/C=C(\C)C[NH+](C)S[S-]: barrier 49.6 ± 0.6 kcal/mol, ΔE 18.7 ± 0.6 kcal/mol
→ CC1SSN(C)C1(C)C: barrier 60.4 ± 0.7 kcal/mol, ΔE -7.5 ± 0.7 kcal/mol
→ C=CC(=C)C.CNSS: barrier 67.6 ± 2.1 kcal/mol, ΔE 22.3 ± 0.6 kcal/mol
→ C[C@H]1CN(C)SS[C@H]1C: barrier 78.0 ± 0.6 kcal/mol, ΔE -7.7 ± 0.6 kcal/mol
→ C[C@H]1CN(C)SS[C@@H]1C: barrier 79.8 ± 0.6 kcal/mol, ΔE -9.2 ± 0.6 kcal/mol